Calculated reaction energies (gas phase, electronic energies; products apart; closed-shell steps only; from a machine-learned potential, ±0.02 eV)

product, reaction energy (eV)

Reactions of C=C([SiH3])/C(Br)=C/C
CC1CC([SiH3])=C1Br	0.19  (ring closure (ring of 4))
C=C=C(Br)C(C)[SiH3]	0.66  ([1,3] shift of a group)
C=C/C(Br)=C(\C)[SiH3]	0.00  ([1,5] hydrogen shift)
C=C=C(Br)C=C.[SiH4]	1.90

---

Reactions of O=NSC12CCON1CCO2
O=NSN1CCOC12CCO2	-0.71
O=NSC1(CCO)N=CCO1	-1.33
O=NSC1=CCON1CCO	0.59